Computed reactions and their energies (gas phase, no zero-point energy; reactants and products apart; closed-shell steps only; ±2 kJ/mol)

Br.C[Si](C)(C)CC=N

| product | reaction energy (kJ/mol) |
|---|---|
| C[Si](C)(C)CC(=N)Br.[H][H] | 37 |

---

CSC(=N)CC=O

| product | reaction energy (kJ/mol) |
|---|---|
| C=CO.CSC#N | 87 |
| CS/C(N)=C/C=O | -26 |
| CNC(=S)CC=O | -34 |
| CSC(=N)/C=C/O | 23 |
| CSC1=NC(O)C1 | 55 |
| C=C=N.CSC=O | 113 |
| CC=O.CSC#N | 48 |

---

C=C1O[C@](C)(Cl)[C@H](F)[C@H]1C

| product | reaction energy (kJ/mol) |
|---|---|
| C=C1OC(=C)[C@H](F)[C@H]1C.Cl | 88 |
| C=C(Cl)[C@H](F)[C@@H](C)C(C)=O | 17 |
| C=C1OC(C)(Cl)C=C1C.F | 23 |
| C=C(Cl)[C@H](C)[C@@H](F)C(C)=O | 23 |
| C#C[C@H](C)[C@@H](F)[C@](C)(O)Cl | 107 |
| C=C=C(C)[C@@H](F)[C@](C)(O)Cl | 104 |